Computed reactions and their energies (electronic energies, gas phase; relative to separate molecules; ±3 kJ/mol)

From C=C=C/C(C)=C(\C=N\N)CF

| product | reaction energy (kJ/mol) |
|---|---|
| CC1=CC(C)=C(CF)C1N=N | -106 |
| C=C/C=C(/C)C(=C=NN)CF | 4 |
| CC1=CC=CN(N)C=C1CF | -81 |


From C=C1PC1O.O=C1SC1Br

| product | reaction energy (kJ/mol) |
|---|---|
| C=C1P[C@@H]1OC(=O)[C@@H](S)Br | -152 |
| O[C@@H]1P=C1C[C@]1(O)S[C@@H]1Br | -115 |
| C=C1[C@@H](O)P1S[C@@H](Br)C=O | -158 |